Calculated reactions, lowest barriers found (gas phase, electronic energies; relative to separate molecules; products apart, ions in contact; closed-shell steps only; machine-learned potential)

product, reaction energy, barrier (kcal/mol)

CC(C)[C@@H]1C(=O)NC(=O)[C@H]1C(F)F
CC(C)[C@@H]1C(=O)N=C(O)[C@H]1C(F)F	16.7 ± 0.9	57.2 ± 0.9
CC(C)C(C(N)=O)C(=C=O)C(F)F	32.4 ± 0.9	90.0 ± 0.9

* * *

CC(=O)[C@@H]1C(=O)NC(=O)[C@H]1C(C)(C)C
CC(=O)[C@@H]1C(=O)N=C(O)[C@H]1C(C)(C)C	15.8 ± 1.0	52.5 ± 1.0
CC(=O)[C@@H]1C(O)=NC(=O)[C@H]1C(C)(C)C	18.1 ± 1.0	57.1 ± 1.0
CC(=O)C(CC(C)(C)C)C(=O)N=C=O	23.0 ± 1.0	111.5 ± 1.0
CC(=O)/C(=C/C(C)(C)C)C(=O)NC=O	29.9 ± 1.0	122.3 ± 1.0

* * *

CC1(F)CCC(CBr)=NCN1
CC1=NCN=C(CBr)CC1.F	17.8 ± 0.8	41.9 ± 0.8
CC1(F)CC=C(CBr)[N-]C[NH2+]1	45.8 ± 0.8	52.9 ± 0.8
C=N/C(=C/Br)CCC(C)(N)F	16.4 ± 0.8	73.4 ± 0.8
C/C(F)=C/C/C(CBr)=N\CN	21.5 ± 0.8	86.7 ± 0.8

* * *

CC/C(=C\OO)C(C)(N)Br
CC/C(=C\OO)C(C)=[NH2+].[Br-]	1.7 ± 0.7	11.2 ± 0.7

* * *

C=C(C)OC(=O)CCCl
C#CC.O=C(O)CCCl	26.7 ± 0.6	57.4 ± 0.6
C=C=C.O=C(O)CCCl	28.1 ± 0.7	60.6 ± 0.7
C=CC(=O)OC(=C)C.Cl	18.1 ± 0.6	61.5 ± 0.6
CC(C)=O.O=C=CCCl	24.0 ± 0.6	62.5 ± 0.6
C=C1COC(CCCl)O1	15.9 ± 0.6	92.1 ± 2.1

* * *

CC=C=COC(C)(C)Cl
C=C(C)OC=C=CC.Cl	20.0 ± 0.6	37.5 ± 0.6
C#CC(C)Cl.CC(C)=O	6.4 ± 0.6	42.2 ± 0.6
C/C=C/C=O.C=C(C)Cl	-6.6 ± 0.6	48.0 ± 0.7
C/C=C\C=O.C=C(C)Cl	-4.0 ± 0.6	48.0 ± 0.7
C#CC=C.CC(C)(O)Cl	13.5 ± 0.6	73.2 ± 0.7
C#CC(C)C.CC(=O)Cl	-1.4 ± 0.6	97.4 ± 0.6

* * *

CP(C)[C@@H]1C(=O)NC(=O)[C@@H]1CF
CP(C)[C@@H]1C(=O)N=C(O)[C@@H]1CF	17.8 ± 0.8	57.6 ± 0.8
CP(C)C(=C=O)C(CF)C(N)=O	26.9 ± 0.8	78.1 ± 0.8
CP(C)C1=C(O)NC(=O)C1CF	22.2 ± 0.8	78.6 ± 0.8
CP(C)/C=C(\O)NC(=O)/C=C/F	36.2 ± 0.8	91.1 ± 0.8
C=PC.O=C1CC(CF)C(=O)N1	30.3 ± 0.8	92.0 ± 0.8
CP(C)[C@@H]1C(=O)NC(=O)C[C@@H]1F	-2.0 ± 0.8	93.9 ± 0.9
CP(C)C(CCF)C(=O)N=C=O	17.2 ± 0.8	109.7 ± 0.8

* * *

C=CSN.N#COC(=N)Cl
N=C(Cl)O/C(N)=N/CC=S	-38.3 ± 0.7	31.2 ± 0.7
N#COC(CC(=N)Cl)SN	-23.5 ± 0.7	34.3 ± 0.7
N#CC(CNC(=O)Cl)SN	-61.7 ± 0.7	50.6 ± 0.7
N#COC(=N)C(CCl)SN	-30.1 ± 0.7	57.7 ± 2.1